Calculated reactions (gas phase, electronic energies)

reactant: C[C@]12COC[C@H](C1)S2
product: C=C(C)COCC=S
barrier: 52.0 ± 2.1 kcal/mol

reactant: C[C@]12COC[C@H](C1)S2
product: CC1=COCC(S)C1
barrier: 56.2 ± 2.1 kcal/mol

reactant: C[C@]12COC[C@H](C1)S2
product: CC1(S)CC=COC1
barrier: 56.9 ± 2.1 kcal/mol

reactant: C[C@]12COC[C@H](C1)S2
product: C[C@@H]1C[C@H]2CO[C@@H]1S2
barrier: 60.6 ± 0.6 kcal/mol